CC(=O)CC(=O)O with 7 partners: lowest calculated barriers found (gas phase, electronic energies; reactants and products apart)

methylborane: CBO.CC(=O)CC=O, barrier 12.7 ± 0.6 kcal/mol, ΔE -28.6 ± 0.6 kcal/mol
1,3-butadiene: C=CCCOC(=O)CC(C)=O, barrier 40.1 ± 0.5 kcal/mol, ΔE -11.4 ± 0.5 kcal/mol
formonitrile oxide: CC(=O)CC(=O)O/C=N\O, barrier 11.3 ± 0.7 kcal/mol, ΔE -22.8 ± 0.7 kcal/mol
N,N-dimethylvinylamine: CC(=O)CC(=O)OC(C)N(C)C, barrier 5.9 ± 0.8 kcal/mol, ΔE -17.1 ± 0.8 kcal/mol
nitric acid: C/C(O)=C\C(=O)O.O=[N+]([O-])O, barrier 14.4 ± 0.8 kcal/mol, ΔE 4.9 ± 0.8 kcal/mol
silane: C[C@@H]1C[C@@](O)(O[SiH3])O1, barrier 42.0 ± 0.6 kcal/mol, ΔE -17.6 ± 0.6 kcal/mol
ozone: CC(=O)C(OOO)C(=O)O, barrier 26.9 ± 2.0 kcal/mol, ΔE -39.8 ± 0.4 kcal/mol